Lowest calculated barriers found (electronic energies, gas phase; products apart; from a machine-learned potential)

From CC1(CC=S)CC1
- C=C1CCC(S)C1: Ea = 206 ± 2 kJ/mol, reaction energy -85 ± 2 kJ/mol
- CC1(/C=C/S)CC1: Ea = 248 ± 2 kJ/mol, reaction energy -1 ± 2 kJ/mol  ([1,3] hydrogen shift)
- C=C1CC1.C=CS: Ea = 256 ± 2 kJ/mol, reaction energy +163 ± 2 kJ/mol
- C=CS.CC1=CC1: Ea = 268 ± 2 kJ/mol, reaction energy +211 ± 2 kJ/mol
- CC12C[CH-][SH+]C1C2: Ea = 311 ± 9 kJ/mol, reaction energy +226 ± 2 kJ/mol
- C=C(CC)CC=S: Ea = 328 ± 9 kJ/mol, reaction energy -24 ± 2 kJ/mol